Loss of methanol, calculated (gas phase, electronic energies; closed-shell steps only; machine-learned potential)

barrier in kcal/mol
- CC#C[C@H](C)[C@@H](N)OC → CC#CC(C)C=N.CO: 58.7 ± 0.6
- COC(=O)COCc1ccccc1 → CO.O=C=COCc1ccccc1: 79.4 ± 0.5
- COCN(C)C → CO.[CH]N(C)C: 57.1 ± 0.4
- CCC(=O)C(C)(Br)OC → C=C(Br)C(=O)CC.CO: 79.4 ± 0.6
- C=CCC[NH2+]COC → C=CCC[NH+]=C.CO: 37.6 ± 0.6
- CC(C)CC(=N)CO → CC(C)CC#N.CO: 100.0 ± 2.1
- CCC(C)(OC)OC=N → C/C=C(\C)OC=N.CO: 72.7 ± 0.6
- COCCc1ccccc1 → C=Cc1ccccc1.CO: 68.5 ± 0.4
- C=C/C(=C\C(C)OC)C(C)C → C=C=C(/C=C\C)C(C)C.CO: 73.0 ± 0.5
- COCCOCc1ccc(OC)cc1 → C=COCc1ccc(OC)cc1.CO: 75.0 ± 0.6
- COC(=O)COCC(=O)OC → CO.COC(=O)COC=C=O: 79.6 ± 0.4
- C#C[C@](C)(S)O[C@@H](S)OC → C#CC(C)(S)OC=S.CO: 36.6 ± 0.7